Calculated reactions, lowest barriers found (gas phase, no zero-point energy; products apart; closed-shell steps only; from a machine-learned potential, ±0.6 kcal/mol)

{"reactant": "NCOC#CPC=S", "reactions_kcal_mol": [{"product": "C=N.O=C=CPC=S", "barrier": 16, "reaction_energy": -10}, {"product": "NCC(=C=O)PC=S", "barrier": 25, "reaction_energy": -33, "type": "[1,3] shift of a group"}, {"product": "NCOC#C/P=C/S", "barrier": 33, "reaction_energy": -4, "type": "[1,3] hydrogen shift"}]}

* * *

{"reactant": "CCCSSCCC", "reactions_kcal_mol": [{"product": "C=CC.CCCSS", "barrier": 62, "reaction_energy": 25, "type": "loss of propene"}, {"product": "CCC=S.CCCS", "barrier": 73, "reaction_energy": 28}, {"product": "C=C.[CH2-][SH+]SCCC", "barrier": 89, "reaction_energy": 79, "type": "loss of ethylene"}]}